Calculated start, saddle point and product (gas phase, no zero-point energy; machine-learned potential, ±0.06 eV)

CC1SC(C)(C)C1=O → C=CC(=O)C(C)(C)S

Start (Å)
C -1.69 -1.94 -1.01
C -1.07 -1.10 0.07
S -1.48 0.70 0.11
C 0.37 0.76 0.24
C 0.85 0.99 1.66
C 1.06 1.67 -0.76
C 0.39 -0.72 -0.14
O 1.28 -1.36 -0.63
H -1.51 -1.50 -1.99
H -1.26 -2.94 -1.00
H -2.77 -2.03 -0.87
H -1.22 -1.53 1.06
H 1.93 0.85 1.72
H 0.36 0.31 2.36
H 0.61 2.01 1.97
H 0.71 1.48 -1.77
H 0.86 2.71 -0.51
H 2.14 1.51 -0.72

Saddle point (Å), 2.65 eV above the start
C -1.86 -1.59 -0.67
C -0.44 -1.82 -0.49
S -1.47 1.23 -0.25
C 0.20 0.67 0.15
C 0.48 1.08 1.60
C 1.22 1.34 -0.79
C 0.49 -0.86 0.07
O 1.60 -1.22 0.43
H -1.97 -0.52 -1.07
H -2.33 -2.29 -1.36
H -2.43 -1.53 0.25
H 0.03 -2.70 -0.90
H 1.50 0.78 1.86
H -0.22 0.60 2.28
H 0.39 2.16 1.71
H 1.03 1.06 -1.83
H 1.12 2.43 -0.71
H 2.23 1.05 -0.51

Product (Å), 0.64 eV from the start
C -1.75 -2.01 -0.62
C -0.42 -1.87 -0.64
S -1.55 1.19 -0.06
C 0.15 0.61 0.24
C 0.49 1.08 1.65
C 1.10 1.25 -0.78
C 0.40 -0.91 0.14
O 1.42 -1.33 0.64
H -1.62 0.85 -1.36
H -2.20 -2.85 -1.14
H -2.40 -1.34 -0.10
H 0.19 -2.62 -1.13
H 1.49 0.74 1.91
H -0.22 0.68 2.38
H 0.46 2.17 1.70
H 0.89 0.92 -1.79
H 1.00 2.34 -0.74
H 2.13 0.98 -0.53

Changing bonds at start, saddle and product (Å; atoms numbered as listed): C1–H9 1.09, 1.14, 2.96; C2–S3 1.85, 3.23, 3.31; S3–H9 3.05, 2.00, 1.34